Calculated reaction energies (electronic energies, gas phase; reactants and products apart; closed-shell steps only)

reaction, reaction energy (kcal/mol)
CC(C)(O)[C@@]1(O)C[C@@H]1N >> CC1(C)C(=O)CC1N.O  -0.9 ± 0.6
CC(C)(O)[C@@]1(O)C[C@@H]1N >> CC(N)C(=O)C(C)(C)O  -19.5 ± 0.6
CC(C)(O)[C@@]1(O)C[C@@H]1N >> C=C(C)[C@@]1(O)C[C@@H]1N.O  17.2 ± 0.6
CC(C)(O)[C@@]1(O)C[C@@H]1N >> C.CC(=O)[C@@]1(O)C[C@@H]1N  6.8 ± 0.6
C=C1NNC(N=O)=CS1 >> C=C([NH-])/[S+]=C\C(=N)N=O  34.1 ± 2.1
C=C1NNC(N=O)=CS1 >> N=C1CC(C(=N)N=O)S1  -19.2 ± 2.1
C=C1NNC(N=O)=CS1 >> C=C=N.N=C(C=S)N=O  25.4 ± 2.1
CCc1ccon1.Cn1cnnc1 >> CCC1=NO[C@@H]2[C@H]1[C@@H]1N=N[C@H]2N1C  18.5 ± 0.9
CP(O)C#CN >> CP=C=C=N.O  31.3 ± 0.4
CP(O)C#CN >> C#CN.CP=O  28.8 ± 0.4
CP(O)C#CN >> CP=C=C(N)O  12.3 ± 0.4
CP(O)C#CN >> CP(O)C=C=N  -11.2 ± 0.4
CP(O)C#CN >> C.N=C=C=PO  16.5 ± 0.4
C=C1CNC1OC >> C=O.CC1=CNC1  14.5 ± 0.5
C=C1CNC1OC >> C=C=COC.C=N  28.3 ± 0.5
C=C1CNC1OC >> CO[C@@H]1N2C[C@]12C  10.9 ± 0.5
CNOCC1=NCOCN1 >> C=NC(=N)CONC.C=O  33.0 ± 0.7
CNOCC1=NCOCN1 >> C=N.OCC1=NCOCN1  -17.4 ± 0.7
CNOCC1=NCOCN1 >> C=N/C(CONC)=N\CO  19.0 ± 0.7